Loss of ketene, calculated reaction energy (electronic energies, gas phase; products apart, ions in contact; closed-shell steps only; from a machine-learned potential, ±0.03 eV)

reaction energy in eV
CC(=O)ONCCO → C=C=O.OCCNO: 1.75
COCNOC(C)=O → C=C=O.COCNO: 1.62
CC(=O)OC1C(=O)OC(=O)C1=S(C)(=O)[O-] → C=C=O.CS(=O)([O-])=C1C(=O)OC(=O)C1O: 1.49
CC(=O)O/C=C\C=[NH2+] → C=C=O.[NH2+]=CCC=O: 1.38
CC(=O)ONCC(F)F → C=C=O.ONCC(F)F: 1.63
CC(=O)CCNOC(C)=O → C=C=O.CC(=O)CCNO: 1.65